Isomers by computed energy, kcal/mol (electronic energies, gas phase; best shapes found; ±0.9 kcal/mol)

CC(F)=C1CC=CC1 < C=C1CC/C1=C(/C)F < C=C(F)[C@]12CC[C@H]1C2
0.0, 21.4, 30.2

CC#CCOC(=O)/C=C/C(F)(F)F < C=C=C(C)OC(=O)/C=C/C(F)(F)F < CC#CCOC(O)=C=CC(F)(F)F < CC1=C2COC(=CC1C(F)(F)F)O2
0.0, 2.5, 42.4, 52.8